Calculated barriers (gas phase, electronic energies; from a machine-learned potential)

reactant: C#CC(C)(Cl)N(C)CC
product: CCN(C)C(C)=C=CCl
barrier: 21.9 ± 0.6 kcal/mol

reactant: C#CC(C)(Cl)N(C)CC
product: CC[N+]1(C)C=[C-]C1(C)Cl
barrier: 58.9 ± 0.6 kcal/mol

reactant: C#CC(C)(Cl)N(C)CC
product: CC1=C(Cl)CC(C)N1C
barrier: 60.3 ± 0.7 kcal/mol

---

reactant: CNC(C)(O)CPN
product: CC(=O)CPN.CN
barrier: 38.3 ± 0.6 kcal/mol

reactant: CNC(C)(O)CPN
product: C/N=C(/C)CPN.O
barrier: 46.0 ± 0.6 kcal/mol

reactant: CNC(C)(O)CPN
product: C/N=C(\C)CPN.O
barrier: 51.7 ± 0.6 kcal/mol

reactant: CNC(C)(O)CPN
product: CNC(C)=O.CPN
barrier: 64.7 ± 0.6 kcal/mol

reactant: CNC(C)(O)CPN
product: CN/C(C)=C\PN.O
barrier: 65.9 ± 0.6 kcal/mol

reactant: CNC(C)(O)CPN
product: C.CNC(=O)CPN
barrier: 71.6 ± 0.6 kcal/mol

---

reactant: CCSCC(Cl)CC
product: CCSC(CC)CCl
barrier: 47.5 ± 0.6 kcal/mol

reactant: CCSCC(Cl)CC
product: CC/C=C/SCC.Cl
barrier: 54.9 ± 0.6 kcal/mol

reactant: CCSCC(Cl)CC
product: C/C=C\CSCC.Cl
barrier: 57.4 ± 0.6 kcal/mol

reactant: CCSCC(Cl)CC
product: CC/C=C\SCC.Cl
barrier: 58.0 ± 0.6 kcal/mol

reactant: CCSCC(Cl)CC
product: C=C.CCC(Cl)CS
barrier: 76.9 ± 0.6 kcal/mol

---

reactant: C=CC1(N=C)C=CCC1
product: C#N.C/C=C1\C=CCC1
barrier: 38.6 ± 0.7 kcal/mol

reactant: C=CC1(N=C)C=CCC1
product: C#N.C/C=C1/C=CCC1
barrier: 39.6 ± 0.7 kcal/mol

reactant: C=CC1(N=C)C=CCC1
product: C#N.C=CC1=CCCC1
barrier: 43.1 ± 0.7 kcal/mol

reactant: C=CC1(N=C)C=CCC1
product: C=N[C@@]12CC=C[C@@H]1[C@@H]2C
barrier: 44.3 ± 0.6 kcal/mol

reactant: C=CC1(N=C)C=CCC1
product: C=C[C@@]12CC=C[C@@H]1N2C
barrier: 45.0 ± 0.6 kcal/mol

---

reactant: C/C=C1\C(=C\F)C[C@@H]2C[C@H]12
product: C=CC1=C(CF)C[C@@H]2C[C@H]12
barrier: 37.1 ± 0.8 kcal/mol

reactant: C/C=C1\C(=C\F)C[C@@H]2C[C@H]12
product: CCC1=CCC=C/C1=C\F
barrier: 75.2 ± 0.8 kcal/mol

reactant: C/C=C1\C(=C\F)C[C@@H]2C[C@H]12
product: C=CC1=CCCC/C1=C\F
barrier: 87.8 ± 0.7 kcal/mol

---

reactant: CC1(Br)OCCC1=O
product: Br.C=C1OCCC1=O
barrier: 36.8 ± 0.6 kcal/mol

reactant: CC1(Br)OCCC1=O
product: O=C1CCOC1CBr
barrier: 69.6 ± 0.6 kcal/mol

reactant: CC1(Br)OCCC1=O
product: C=CC(=O)C(C)(O)Br
barrier: 77.1 ± 0.6 kcal/mol

reactant: CC1(Br)OCCC1=O
product: CC1(Br)OCC=C1O
barrier: 78.0 ± 0.6 kcal/mol

reactant: CC1(Br)OCCC1=O
product: CC1(Br)[OH+]CC=C1[O-]
barrier: 79.2 ± 0.6 kcal/mol

reactant: CC1(Br)OCCC1=O
product: C=C(Br)C(=O)CCO
barrier: 80.3 ± 0.6 kcal/mol

---

reactant: O=C=C(F)C1(Cl)CCC1
product: O=C(Cl)C(F)=C1CCC1
barrier: 33.3 ± 0.6 kcal/mol

reactant: O=C=C(F)C1(Cl)CCC1
product: O=C1CCCC(Cl)=C1F
barrier: 52.4 ± 0.7 kcal/mol

reactant: O=C=C(F)C1(Cl)CCC1
product: FC1=C(Cl)CCC1.[C-]#[O+]
barrier: 62.2 ± 0.6 kcal/mol

reactant: O=C=C(F)C1(Cl)CCC1
product: OC1=C(F)[C@]2(Cl)C[C@H]1C2
barrier: 85.8 ± 0.7 kcal/mol

---

reactant: C#CC(/C=C\N)/C=N/C
product: C=C1[C@@H](/C=N/C)[C@H]1C=N
barrier: 50.9 ± 0.6 kcal/mol

reactant: C#CC(/C=C\N)/C=N/C
product: C#C[C@@H]1[C@@H](CN)[C@H]1N=C
barrier: 55.2 ± 0.6 kcal/mol

reactant: C#CC(/C=C\N)/C=N/C
product: C=C1[C@@H](C=N)[C@@H]1/C=N/C
barrier: 56.4 ± 0.7 kcal/mol

reactant: C#CC(/C=C\N)/C=N/C
product: C#CC(/C=C\N)=C\NC
barrier: 62.6 ± 0.6 kcal/mol

reactant: C#CC(/C=C\N)/C=N/C
product: C/N=C/C=C=C/C=C\N
barrier: 76.5 ± 2.1 kcal/mol